Easiest reactions found, calculated (gas phase, electronic energies; reactants and products apart)

reaction, barrier, reaction energy (kcal/mol)
CC1=NSC(=O)OC(=S)S1 >> Cc1nsc(=S)s1.O=C=O  20 ± 1  -48 ± 1
CC1=NSC(=O)OC(=S)S1 >> CC1=NSC(=O)SC(=O)S1  26 ± 1  -9 ± 1
CC1SCN=C1F >> C=N[C@]1(F)S[C@H]1C  52 ± 1  24 ± 1
CC1SCN=C1F >> C=N/C(F)=C(/C)S  71 ± 1  21 ± 1
CC1SCN=C1F >> C=NC(F)C(C)=S  72 ± 1  24 ± 1
CC1SCN=C1F >> C=C/C(F)=N\CS  73 ± 2  21 ± 1
CC1SCN=C1F >> C=NC(C)(F)C=S  76 ± 1  24 ± 1
CC1SCN=C1F >> FC1=NCSCC1  95 ± 2  0 ± 1
C=C(F)C(=O)/C=C(/C)N >> C=C(F)/C(O)=C/C(C)=N  9 ± 1  5 ± 1
C=C(F)C(=O)/C=C(/C)N >> C=C(N)[C@H]1C(=O)[C@]1(C)F  75 ± 1  41 ± 1
NC(O)(P)C/N=N\CO >> C=O.N=NCC(N)(O)P  43 ± 1  16 ± 1
NC(O)(P)C/N=N\CO >> C=NNCO.NC(=O)P  44 ± 1  -10 ± 1
NC(O)(P)C/N=N\CO >> N.O=C(P)C/N=N\CO  45 ± 1  11 ± 1
NC(O)(P)C/N=N\CO >> NC(=P)C/N=N\CO.O  53 ± 1  8 ± 1
NC(O)(P)C/N=N\CO >> N=C(O)C/N=N\CO.P  53 ± 1  12 ± 1
NC(O)(P)C/N=N\CO >> NC(=O)C/N=N\CO.P  56 ± 1  -3 ± 1
NC(O)(P)C/N=N\CO >> N=C(P)C/N=N\CO.O  57 ± 1  15 ± 1
NC(O)(P)C/N=N\CO >> C=N/N=C/C(N)(O)P.O  57 ± 1  -3 ± 1
O=C1C=CC1C#CO[SiH3] >> O=C=C/C=C/C#CO[SiH3]  23 ± 1  -7 ± 1
O=C1C=CC1C#CO[SiH3] >> O=C=C/C=C\C#CO[SiH3]  28 ± 1  -9 ± 1
O=C1C=CC1C#CO[SiH3] >> [SiH3]OC#CC1=C[C@H]2O[C@@H]12  77 ± 2  41 ± 1
O=C1C=CC1C#CO[SiH3] >> C1#CC2CC=C2O[SiH2]O1  79 ± 1  -16 ± 1
O=C1C=CC1C#CO[SiH3] >> OC1=CC=C1C#CO[SiH3]  91 ± 1  41 ± 1
C/C(N)=C/CO.PC1=CCN=C1 >> C[C@H](N)[C@@H](CO)PC1=CCN=C1  53 ± 1  -20 ± 1